Computed reactions and their energies (gas phase, electronic energies; products apart; from a machine-learned potential, ±0.6 kcal/mol)

Start: C=NC1(F)C=C1OCC
* CCOC1=CC(F)=NC1, reaction energy -59 kcal/mol
* C=N/C(F)=C\[C]OCC, reaction energy 11 kcal/mol
* C=C.C=NC1(F)CC1=O, reaction energy 10 kcal/mol
* C#N.CCOC1=C(F)C1, reaction energy 23 kcal/mol